Computed reactions, easiest found (gas phase, no zero-point energy; reactants and products apart; ±0.8 kcal/mol)

reaction, barrier, reaction energy (kcal/mol)
C=CC(=C)C.CC(=O)/C=C/C#N>>CC(=O)[C@@H]1CC=C(C)C[C@H]1C#N  14.4  -44.1
C=CC(=C)C.CC(=O)/C=C/C#N>>CC(=O)/C=C/C1=NCC=C(C)C1  30.1  -27.7
C=CC(=C)C.CC(=O)/C=C/C#N>>CC(=O)/C=C/C1=NCC(C)=CC1  31.5  -27.6
C=CC(=C)C.CC(=O)/C=C/C#N>>C=CC(=C)CC(=N)/C=C/C(C)=O  37.1  -7.8
C=CC(=C)C.CC(=O)/C=C/C#N>>C=C(/C=C/C#N)OC(C)C(=C)C  37.5  -8.0
C=CCC(=O)C=C.CS>>C=CCC(O)(C=C)SC  33.2  -11.1
C=CCC(=O)C=C.CS>>C=CCC(=O)CCSC  46.5  -22.7
C=CCC(=O)C=C.CS>>C=CC(=O)CCCSC  52.2  -24.7
C=CCC(=O)C=C.CS>>C=CC.C=CC(=O)SC  63.1  -8.8